Isomers, calculated energies in kcal/mol (electronic energies, gas phase; best shapes found)

CC1SSNC1=S  0.0
CC1(S)C=NSS1  3.4 ± 0.5
C[C@@]12SSN[C@@H]1S2  11.7 ± 0.5
CC1(C=N)SS1=S  15.6 ± 0.5
C[C@]1(S)S[C@H]1N=S  42.1 ± 2.1